Partners for C#CCC(=O)OC(C)=O: lowest calculated barriers found (gas phase, no zero-point energy; reactants and products apart; closed-shell steps only; ±0.6 kcal/mol)

barrier and reaction energy in kcal/mol
hydrogen fluoride → C#CCC(=O)O.CC(=O)F   15   -5
hydrazine → C#CCC(O)(NN)OC(C)=O   23   -15
1-methoxybutadiene → COC1C=CCC=C1CC(=O)OC(C)=O   24   -57
methanol → C#CCC(=O)OC(C)(O)OC   35   -12
acetic acid → C#CCC(=O)OC(C)(O)OC(=C)O   42   22
trimethylphosphine → C=C(CC(=O)OC(C)=O)CP(C)C   77   -38